Isomers by computed energy, kJ/mol (gas phase, electronic energies; best shapes found; from a machine-learned potential)

isomer,energy
CC#C/C(N)=C/N=O,0
CC#C/C(N)=C\N=O,17 ± 2
CC#CC1(N)C=NO1,44 ± 2

isomer,energy
C=C/C=C\C(O)CC,0
CC[C@@H]1O[C@@H]2C[C@H]1C2,15 ± 1
CC[C@H](O)[C@@H]1C=CC1,35 ± 1
CC[C@@H]1O[C@@H]2CC[C@@H]21,61 ± 1

isomer,energy
CC1CNC1=S,0
CC(C=N)C=S,43 ± 2
CC1CN=C1S,57 ± 2
CC1=C(S)NC1,95 ± 2
CC1=C([S-])[NH2+]C1,125 ± 2
C=[NH+]/C([S-])=C\C,130 ± 2

isomer,energy
N=[NH+]/C=C(\[O-])Cl,0
O=C(Cl)C1NN1,22 ± 2
O[C@]1(Cl)[C@H]2NN21,169 ± 2

isomer,energy
C=C(OCOC)C(=N)S,0
COCOC1(C=N)CS1,20 ± 3
COCOC(=C=N)CS,84 ± 3
COCOC1(CS)C=N1,113 ± 3
COCOC(=C=[NH2+])C[S-],203 ± 3
COCOC(C#[NH+])C[S-],241 ± 9

isomer,energy
CC#CC#CC(=N)CF,0
CC#CC(=N)C#CCF,30 ± 3
CC#C[C-]1C2=C(CF)[NH+]21,382 ± 3

isomer,energy
C=C(C)[Si](N)(O)/C=N/N,0
C=C1C[C@H](NN)[Si@]1(N)O,73 ± 3
CC1(C)[C@H](N=N)[Si@]1(N)O,103 ± 3
CC1(C)[C@H](N=N)[Si@@]1(N)O,110 ± 3
CC1(C)O[Si]1(N)/C=N/N,114 ± 3
CC1(C)N[Si]1(O)/C=N/N,126 ± 3

isomer,energy
N[C@H]1CP(N)[C@H](O)C1=O,0
NC1CP(N)C(O)=C1O,7 ± 3
NC1=C(O)C(O)P(N)C1,15 ± 3
CP(N)C(O)C(=O)C=N,55 ± 3
N=PCC(N)/C(O)=C/O,116 ± 3
NC([C]O)CP(=[NH2+])=C[O-],269 ± 3
N=CCP(N)C(O)[C]O,272 ± 3

isomer,energy
C[C@@H]1C[C@](F)(Cl)[C@@H]1C,0
C=C[C@H](C)C[C@H](F)Cl,6 ± 2
C=C[C@H](C)[C@H](F)CCl,14 ± 2

isomer,energy
C=C1CCCC=C1N,0
C=C1CCCCC1=N,2 ± 2
C=C(C#N)CCCC,14 ± 2
C=C1CC[C@H]2C[C@@]12N,64 ± 2
C=CCC(=N)C(=C)C,85 ± 2
C=CCCC(=C)C=N,94 ± 2
CC12CCCCC1=N2,122 ± 2